Calculated reaction path (gas phase, no zero-point energy; machine-learned potential, ±3 kJ/mol)

N#CC1N=CCON1N → N#CC(N=N)/N=C\CO

Reactant (Å):
N -1.6 1.2 -2.8
C -1.3 0.8 -1.8
C -0.9 0.2 -0.5
N -1.0 1.2 0.5
C -0.1 1.3 1.4
C 1.0 0.3 1.5
O 0.7 -0.9 0.8
N 0.4 -0.4 -0.6
N 0.4 -1.5 -1.4
H -1.7 -0.6 -0.2
H -0.2 2.0 2.2
H 1.9 0.7 1.2
H 1.1 -0.1 2.6
H -0.1 -2.2 -1.0
H 1.3 -1.7 -1.6

Transition state (Å), 174 kJ/mol above it:
N -2.5 1.0 -2.5
C -1.7 0.8 -1.7
C -0.7 0.4 -0.7
N -0.5 1.5 0.2
C 0.1 1.2 1.4
C 0.6 -0.1 1.8
O 1.1 -0.7 0.7
N 0.5 -0.0 -1.5
N 0.7 -1.3 -1.5
H -1.1 -0.5 -0.2
H 0.1 2.0 2.0
H 1.3 0.0 2.6
H -0.2 -0.7 2.2
H 0.5 -1.7 -0.5
H 1.5 -1.5 -2.1

Product (Å), at -49 kJ/mol:
N -3.0 1.2 -1.9
C -2.0 0.8 -1.5
C -0.7 0.3 -0.9
N -0.1 1.3 -0.0
C 0.3 1.0 1.1
C 0.2 -0.4 1.8
O 1.3 -1.2 1.4
N 0.2 0.1 -2.0
N 1.1 -0.8 -1.6
H -1.0 -0.6 -0.4
H 0.8 1.8 1.7
H 0.3 -0.3 2.9
H -0.7 -0.9 1.6
H 1.3 -1.2 0.4
H 1.7 -0.9 -2.4

Changing bonds at start, saddle and product (Å; atoms numbered as listed): O7–N8 1.46, 2.36, 3.73; N9–H14 1.02, 1.08, 2.07; O7–H14 2.36, 1.64, 0.97